Isomers by computed energy, kcal/mol (gas phase, electronic energies; best shapes found; from a machine-learned potential, ±0.6 kcal/mol)

CC1(Cl)CCOC=N1  0.0
CC1=NC(Cl)OCC1  4.7
C/C(CCCl)=N/C=O  5.0
CC1=CCOC(Cl)N1  7.2
C=C1CCOC(Cl)N1  9.1
CC(CC=O)/N=C/Cl  14.3
CC(=C/CO)/N=C\Cl  22.1

---

CCC1CNBC1=O  0.0
BN1CC(CC)C1=O  11.8
BNCC(=C=O)CC  22.9

---

S=C1NC[C@@H]2C[C@H]12  0.0
SC1=NC[C@@H]2C[C@H]12  11.1
N=C[C@@H]1C[C@@H]1C=S  26.8
C[C@H]1CN=C2S[C@H]21  42.8

---

CC1=CN=C[C@@]1(C)[C@@H](C)N  0.0
CC1=C(C(C)N)CC=NC1  1.4
CC1=CN[C@@H]2C[C@]12[C@@H](C)N  14.4
C=C/C(=C(/C)C=N)C(C)N  19.1

---

CC1(N)CCC(=O)N1  0.0
NC1CCC(=O)NC1  6.2
C=C(N)CCC(N)=O  12.6
C=C1CCC(N)(O)N1  21.4
C=C(N)CCC(=N)O  25.4

---

NCCP(N)Cl  0.0
NCC(Cl)PN  25.1
NCC=[PH](N)Cl  32.3

---

C[C@@H]1[Si@H](C)CCC1(C)C  0.0
C[SiH2]C1CCCC1(C)C  7.6
C=CC(C)(C)C(C)[SiH2]C  26.1
C=CC(C)C(C)(C)[SiH2]C  27.3

---

CCC(CF)(COC=O)OC  0.0
CO[C@]1(CF)CO[C@H](O)[C@@H]1C  2.6
CO[C@@](CO)(CF)[C@@H](C)C=O  10.1
COC(CO)(CF)/C(C)=C/O  17.1

---

O=C1PC=C(O)C1=O  0.0
O=C=PCC(=O)C=O  5.8
O=C1CPC(=O)C1=O  7.2
O=CC(=O)C(=O)C=P  24.7
O=C=PCC(O)=C=O  25.0
O=C=CPC(O)=C=O  27.4

---

[C-]#[N+]C(Cl)SN  0.0
NSC1=NC1Cl  6.8
NSC1(Cl)C=N1  14.4
N=[S+][C-]1NC1Cl  40.0